Isomers by computed energy, kcal/mol (gas phase, no zero-point energy; best shapes found; ±0.7 kcal/mol)

C=C1CC(N)(F)C(Cl)=C1C < CC1=C(CN)CC(F)=C1Cl < C=C(CC(=N)F)/C(C)=C/Cl < C=C(C)/C(C)=C(/Cl)C(=N)F < CC1=C2CN[C@@](F)(C2)[C@H]1Cl
0.0, 15.3, 15.9, 20.8, 59.3

---

C=N/C(C)=C(\O)C(=O)CC < CCC(=O)C(=O)/C(C)=N\C < C/C=C(/O)C(=O)/C(C)=N\C
0.0, 2.1, 10.8